Computed reactions, easiest found (gas phase, no zero-point energy; products apart; ±0.6 kcal/mol)

C=C(C)OC(C)(Cl)C=O
  C=C1C[C@H](O)[C@@](C)(Cl)O1   Ea = 36.4 kcal/mol; ΔE = -15.2 kcal/mol
  C=C1C[C@H](O)[C@](C)(Cl)O1   Ea = 41.8 kcal/mol; ΔE = -16.2 kcal/mol
  C=C(C)OC(=C)C=O.Cl   Ea = 42.5 kcal/mol; ΔE = 16.4 kcal/mol
  C=C(Cl)C=O.CC(C)=O   Ea = 42.6 kcal/mol; ΔE = 3.7 kcal/mol
  CC(=O)CO/C=C(\C)Cl   Ea = 42.9 kcal/mol; ΔE = 0.3 kcal/mol
  C=C1COCC(C)(Cl)O1   Ea = 61.2 kcal/mol; ΔE = -1.9 kcal/mol
  CC(C)=O.CC(Cl)=C=O   Ea = 65.2 kcal/mol; ΔE = 9.7 kcal/mol